Computed reactions and their energies (gas phase, electronic energies; products apart; closed-shell steps only; machine-learned potential)

# N=CCC(=S)N(O)C=O
* NC1CC(=S)N(C=O)O1, ΔE = -0.51 ± 0.03 eV
* N=CCC1=S=N1.O.[C-]#[O+], ΔE = 0.61 ± 0.03 eV
* C#N.CC(=S)N(O)C=O, ΔE = 0.41 ± 0.03 eV


# CCS[C@@H]1CC[C@@H]1O
* CCSC1C=CC1.O, ΔE = 0.90 ± 0.02 eV
* CCSCCCC=O, ΔE = -0.43 ± 0.02 eV
* CCSC(C=O)CC, ΔE = -0.52 ± 0.02 eV


# C=C=CO/C(CC)=N/O
* C=C=CN(O)C(=O)CC, ΔE = -0.68 ± 0.03 eV
* C.C=C=COC(=C)N=O, ΔE = 1.74 ± 0.09 eV